Computed reactions, easiest found (gas phase, electronic energies; products apart; closed-shell steps only)

From CC(CCl)OS(=O)(=O)O

| product | barrier (kJ/mol) | reaction energy (kJ/mol) | kind |
|---|---|---|---|
| CC(CCl)[OH+]S(=O)(=O)[O-] | 162 ± 3 | 65 ± 3 | [1,3] hydrogen shift |
| C/C=C/Cl.O=S(=O)(O)O | 197 ± 3 | 79 ± 3 |  |
| C=CCCl.O=S(=O)(O)O | 200 ± 3 | 86 ± 3 |  |
| C=C(C)OS(=O)(=O)O.Cl | 294 ± 3 | 83 ± 3 | loss of hydrogen chloride |

From CC(C=[N+]=[N-])CCN

| product | barrier (kJ/mol) | reaction energy (kJ/mol) | kind |
|---|---|---|---|
| CC1[CH-][NH2+]CC1.N#N | 134 ± 2 | 9 ± 2 | loss of nitrogen |
| NCCC1C=NNC1 | 211 ± 2 | -53 ± 2 |  |
| C[C@@H]1C=NN[C@@H]1CN | 218 ± 2 | -64 ± 2 |  |
| C[C@@H]1C=NN[C@H](N)C1 | 226 ± 9 | -87 ± 2 |  |
| C/C(=C/N=N)CCN | 227 ± 2 | 3 ± 2 | [1,4] hydrogen shift |

From CC(CF)N[N+](=O)[O-]

| product | barrier (kJ/mol) | reaction energy (kJ/mol) | kind |
|---|---|---|---|
| CC(CF)/N=[N+](\[O-])O | 165 ± 2 | 38 ± 2 | [1,3] hydrogen shift |
| CC(=N)CF.O=NO | 225 ± 2 | 0 ± 2 |  |
| C=CCF.N=[N+]([O-])O | 244 ± 2 | 139 ± 2 |  |
| C/C=C/F.N=[N+]([O-])O | 261 ± 2 | 128 ± 2 |  |
| CC(CF)O[N+](=N)[O-] | 300 ± 2 | 60 ± 2 | [1,3] shift of a group |

From CC(CCO)C(=O)OO

| product | barrier (kJ/mol) | reaction energy (kJ/mol) | kind |
|---|---|---|---|
| C[C@@H]1CCO[C@@]1(O)OO | 174 ± 2 | 19 ± 2 |  |
| C[C@@H]1CCO[C@]1(O)OO | 180 ± 2 | 20 ± 2 |  |
| CC1CCOC1=O.OO | 191 ± 2 | 39 ± 2 |  |
| C=CC(C)C(=O)OO.O | 298 ± 2 | 56 ± 2 | loss of water |

From CC(CC#N)OP(=O)(O)O

| product | barrier (kJ/mol) | reaction energy (kJ/mol) | kind |
|---|---|---|---|
| C/C=C/C#N.O=P(O)(O)O | 172 ± 3 | 63 ± 3 |  |
| CC(CC#N)[OH+]P(=O)([O-])O | 183 ± 3 | 127 ± 3 | [1,3] hydrogen shift |
| C=CCC#N.O=P(O)(O)O | 196 ± 3 | 78 ± 3 |  |
| C/C=C\C#N.O=P(O)(O)O | 248 ± 3 | 61 ± 3 |  |
| CC1CC(=O)N=P(O)(O)O1 | 305 ± 3 | 71 ± 3 |  |
| C=C=N.C=COP(=O)(O)O | 317 ± 3 | 228 ± 3 |  |

From CC(=O)OCC(C)C(=O)OO

| product | barrier (kJ/mol) | reaction energy (kJ/mol) | kind |
|---|---|---|---|
| C=C(C)C(=O)OO.CC(=O)O | 194 ± 2 | 58 ± 2 | loss of acetic acid |
| CC(=O)OCC(C)C1(O)OO1 | 224 ± 2 | 69 ± 2 |  |
| CC(=O)OOC(=O)C(C)CO | 260 ± 2 | 15 ± 2 |  |
| CC(=O)OCC(C)=C=O.OO | 342 ± 2 | 182 ± 2 |  |

From COOC(C)C

| product | barrier (kJ/mol) | reaction energy (kJ/mol) | kind |
|---|---|---|---|
| CC(C)=O.CO | 174 ± 8 | -218 ± 1 | loss of methanol |

From COP(=O)(OC)C(C)C[N+](=O)[O-]

| product | barrier (kJ/mol) | reaction energy (kJ/mol) | kind |
|---|---|---|---|
| COP(=O)(OC)C(C)CON=O | 271 ± 4 | 12 ± 4 | [1,2] shift of a group |
| COP(=O)(OC)C(C)/C=[N+](\[O-])O | 279 ± 4 | 47 ± 4 | [1,3] hydrogen shift |
| C=CC.COP(=O)(OC)ON=O | 297 ± 4 | 42 ± 4 | loss of propene |
| C=CP(=O)(OC)OC.CON=O | 430 ± 4 | 128 ± 4 |  |

From COP(=O)(OC)C(C)CS

| product | barrier (kJ/mol) | reaction energy (kJ/mol) | kind |
|---|---|---|---|
| COP1(O)(OC)SCC1C | 115 ± 3 | 99 ± 3 |  |
| CO.COP1(=O)SCC1C | 250 ± 3 | 115 ± 3 | loss of methanol |
| COP1(O)(C(C)CS)CO1 | 278 ± 3 | 199 ± 3 |  |
| COP1(O)(OC)[C@@H](C)[C@@H]1S | 281 ± 3 | 242 ± 3 |  |
| COP(O)(OC)=C(C)CS | 283 ± 3 | 175 ± 3 | [1,3] hydrogen shift |
| COP1(O)(OC)CC1CS | 323 ± 3 | 249 ± 3 |  |
| COP(=O)(OC)C(C)(C)S | 378 ± 3 | -2 ± 3 |  |

From CC(CC=O)P(=O)(O)O

| product | barrier (kJ/mol) | reaction energy (kJ/mol) | kind |
|---|---|---|---|
| CC1CC(O)OP1(=O)O | 102 ± 3 | -2 ± 3 |  |
| CC1=P(O)(O)OC(O)C1 | 257 ± 3 | 191 ± 3 |  |
| CC(CC=O)=P(O)(O)O | 306 ± 3 | 185 ± 3 | [1,3] hydrogen shift |
| CC(/C=C\O)P(=O)(O)O | 312 ± 3 | 23 ± 3 | [1,3] hydrogen shift |

From CC(CC(N)=O)P(=O)(O)O

| product | barrier (kJ/mol) | reaction energy (kJ/mol) | kind |
|---|---|---|---|
| CC1CC(N)(O)OP1(=O)O | 128 ± 3 | 66 ± 3 |  |
| CC(CC(=N)O)P(=O)(O)O | 139 ± 3 | 58 ± 3 |  |
| CC(/C=C(/N)O)P(=O)(O)O | 151 ± 3 | 86 ± 3 |  |
| CC(CC(N)=O)=P(O)(O)O | 267 ± 3 | 177 ± 3 | [1,3] hydrogen shift |
| CC(C=C=O)P(=O)(O)O.N | 352 ± 3 | 179 ± 3 | loss of ammonia |

From CC(CC1CC1)OP(=O)(O)O

| product | barrier (kJ/mol) | reaction energy (kJ/mol) | kind |
|---|---|---|---|
| CC(CC1CC1)[OH+]P(=O)([O-])O | 173 ± 3 | 119 ± 3 | [1,3] hydrogen shift |
| C=CCC1CC1.O=P(O)(O)O | 238 ± 3 | 80 ± 3 |  |
| CC1CC2(CC2)P(O)(O)(O)O1 | 261 ± 3 | 95 ± 3 |  |
| C=CCCC(C)OP(=O)(O)O | 295 ± 9 | -22 ± 3 |  |